Calculated reaction energies (electronic energies, gas phase; relative to separate molecules; ±4 kJ/mol)

product, reaction energy (kJ/mol)

# C=CC(Cl)N=C.CC1=NCC1S
C=N[C@H](Cl)CC[C@]1(C)N=C[C@@H]1S	-100  (addition)
C=N[C@H](Cl)[C@@H](C)[C@]1(C)N=C[C@@H]1S	-94  (addition)
C=N[C@H](Cl)CC[C@@]1(C)N=C[C@@H]1S	-106  (addition)
C=N[C@H](Cl)[C@H](C)N1CC(S)=C1C	-70  (addition)
C=N[C@H](Cl)CCS[C@H]1CN=C1C	-94  (addition)

# C=C(NF)[C@H]1C[C@H]1O
C/C(=C\CC=O)NF	-72
C/C(=C/CC=O)NF	-74
C=C(NF)C(C)C=O	-74
C=C(CCC=O)NF	-79